Addition, calculated reaction energy (gas phase, electronic energies; relative to separate molecules; closed-shell steps only)

(reaction energy; kcal/mol)
C#CCC#N.FC1(Cl)C=CC1 | N#CC/C=C/[C@H]1C=C[C@@]1(F)Cl | -41.3 ± 0.8
C#CC(=O)C=O.CC1SC1(C)C | C[C@H]1S[C@]1(C)CC=C=C(O)C=O | -22.9 ± 0.8
CC(=O)CSN.ClC1=C(Br)OC1 | C/C(=C\SN)O[C@]1(Cl)CO[C@H]1Br | -16.1 ± 0.8
O=c1cc(S)oo1.O[C@@H]1C[C@H](O)C1 | O[C@]1(O[C@@H]2C[C@H](O)C2)C=C(S)OO1 | +5.5 ± 0.9
CC=C=C1CS1.CNC(=S)CS | CC/C(S/C(=C/S)NC)=C1\CS1 | -20.6 ± 0.8
BCCC1=CC1.C=CC#CNC | BCC[C@H]1C[C@@H]1C(=C=C=C)NC | -49.9 ± 0.8
C/C(N)=N\CS.SCC1BO1 | C/C(N[BH-]1OC1CS)=[NH+]\CS | -34.5 ± 0.8
NCC(=S)N=O.S=C1CCO1 | N/C=C(\N=O)SC1(S)CCO1 | -22.9 ± 2.2
C=N/C(N)=C\N.CC#CC(=O)Br | C=NC(=N)[C@H](N)[C@@](O)(Br)C#CC | -12.4 ± 0.9
C=CCSC=S.C[C@H](N)[C@H]1CS1 | C[C@H](NCCCSC=S)[C@H]1CS1 | -18.5 ± 0.8